Calculated relative energies of isomers, kJ/mol (gas phase, electronic energies; best shapes found; machine-learned potential)

| isomer | energy |
|---|---|
| C=NC(=C=O)C=N | 0 |
| C/N=C1\N=CC1=O | 15 ± 2 |
| C=N[C]NC=C=O | 133 ± 2 |
| C=N[C@@]12N[C@@H]1C2=O | 162 ± 2 |
| C=NC1=C([O-])C=[NH+]1 | 179 ± 9 |
| C=[NH+]C12NC1=C2[O-] | 351 ± 2 |